Loss of propene, calculated (electronic energies, gas phase; products apart; closed-shell steps only)

barrier, reaction energy in kJ/mol
C=CCC(=O)CP(=O)(OC)OC → C=CC.COP(=O)(C=C=O)OC: 281 ± 4, +93 ± 4
CCCC(CCN)C(=O)F → C=CC.NCC/C=C(\O)F: 300 ± 3, +172 ± 3
C=CCC(=O)CNC(C)=O → C=CC.CC(=O)NC=C=O: 383 ± 3, +140 ± 3
C=NC(C)(C)C(C)C → C=CC.C=NC(C)C: 409 ± 2, +97 ± 2
CCCC(C)=O → C=CC.C[C]O: 370 ± 1, +338 ± 1
C=CCC(N)N(C)N → C=CC.CN(N)C=N: 238 ± 2, +54 ± 2
CCCC(=O)CC(=O)OC → C=CC.COC(=O)CC=O: 330 ± 2, +127 ± 2
C=CC[C@H](CC)[C@@H](N)Cl → C/C=C/C(N)Cl.C=CC: 263 ± 3, +91 ± 3
C=CCC(O)PC → C=CC.CPC=O: 182 ± 2, +60 ± 2
CC(C)C(C)(Cl)CCN → C=CC.CC(Cl)CCN: 456 ± 3, +105 ± 3
CC(C)CC(=O)CC(F)F → C=C(O)CC(F)F.C=CC: 260 ± 3, +146 ± 3
CCCC(=O)C[Si](C)(C)C → C=CC.C[Si](C)(C)C[C]O: 369 ± 3, +331 ± 3